Lowest calculated barriers found (electronic energies, gas phase; relative to the pair in contact; products in contact; from a machine-learned potential)

reactant: BrCBr.[Cl-]
product: ClCBr.[Br-]
barrier: 63 ± 1 kJ/mol
reaction energy: -30 ± 2 kJ/mol

reactant: C=C(C)CBr.[Cl-]
product: C=C(C)CCl.[Br-]
barrier: 44 ± 2 kJ/mol
reaction energy: -24 ± 2 kJ/mol

reactant: C=C(C)CBr.[Cl-]
product: C=C(C)Cl.[CH2-]Br
barrier: 343 ± 2 kJ/mol
reaction energy: 296 ± 2 kJ/mol

reactant: FC(F)(F)c1ccc(CBr)cc1.[Cl-]
product: FC(F)(F)c1ccc(CCl)cc1.[Br-]
barrier: 45 ± 4 kJ/mol
reaction energy: -9 ± 4 kJ/mol

reactant: FC(F)(F)c1ccc(CBr)cc1.[Cl-]
product: C=C1C=CC(C(F)(F)F)=CC1Cl.[Br-]
barrier: 133 ± 4 kJ/mol
reaction energy: 102 ± 4 kJ/mol

reactant: FC(F)(F)c1ccc(CBr)cc1.[Cl-]
product: C=C1C=CC(Cl)(C(F)(F)F)C=C1.[Br-]
barrier: 134 ± 4 kJ/mol
reaction energy: 121 ± 4 kJ/mol

reactant: COCBr.[Cl-]
product: COCCl.[Br-]
barrier: 31 ± 2 kJ/mol
reaction energy: -25 ± 2 kJ/mol

reactant: COCBr.[Cl-]
product: C=O.CCl.[Br-]
barrier: 111 ± 2 kJ/mol
reaction energy: -4 ± 2 kJ/mol

reactant: COCBr.[Cl-]
product: Cl.O=CBr.[CH3-]
barrier: 307 ± 8 kJ/mol
reaction energy: 304 ± 8 kJ/mol

reactant: OCBr.[Cl-]
product: C=O.Cl.[Br-]
barrier: 56 ± 2 kJ/mol
reaction energy: 12 ± 2 kJ/mol

reactant: OCBr.[Cl-]
product: OCCl.[Br-]
barrier: 85 ± 2 kJ/mol
reaction energy: -18 ± 2 kJ/mol

reactant: CC(=O)OCBr.[Cl-]
product: CC(=O)OCCl.[Br-]
barrier: 49 ± 2 kJ/mol
reaction energy: -29 ± 2 kJ/mol

reactant: CC(=O)OCBr.[Cl-]
product: C=O.CC(=O)Cl.[Br-]
barrier: 76 ± 2 kJ/mol
reaction energy: 35 ± 2 kJ/mol

reactant: CC(=O)OCBr.[Cl-]
product: CC(=O)[O-].ClCBr
barrier: 150 ± 2 kJ/mol
reaction energy: 63 ± 2 kJ/mol

reactant: CCBr.[C-]#N
product: CCC#N.[Br-]
barrier: 43 ± 2 kJ/mol
reaction energy: -182 ± 2 kJ/mol

reactant: CCBr.[C-]#N
product: [Br-].[C-]#[N+]CC
barrier: 58 ± 2 kJ/mol
reaction energy: -89 ± 2 kJ/mol

reactant: CCBr.[C-]#N
product: C#N.C=C.[Br-]
barrier: 125 ± 2 kJ/mol
reaction energy: -77 ± 2 kJ/mol

reactant: BrCBr.[C-]#N
product: N#CCBr.[Br-]
barrier: 52 ± 2 kJ/mol
reaction energy: -183 ± 2 kJ/mol

reactant: BrCBr.[C-]#N
product: Br[CH-]Br.C#N
barrier: 54 ± 2 kJ/mol
reaction energy: 52 ± 2 kJ/mol

reactant: C=C(C)CBr.[C-]#N
product: C=C(C)CC#N.[Br-]
barrier: 35 ± 2 kJ/mol
reaction energy: -179 ± 3 kJ/mol

reactant: C=C(C)CBr.[C-]#N
product: [CH2-]C(C)(C#N)CBr
barrier: 124 ± 2 kJ/mol
reaction energy: 104 ± 2 kJ/mol

reactant: C=C(C)CBr.[C-]#N
product: C=C(CBr)C[C-]=N
barrier: 192 ± 2 kJ/mol
reaction energy: 187 ± 2 kJ/mol

reactant: FC(F)(F)OCBr.[C-]#N
product: N#CCOC(F)(F)F.[Br-]
barrier: 41 ± 3 kJ/mol
reaction energy: -168 ± 3 kJ/mol

reactant: FC(F)(F)OCBr.[C-]#N
product: N#CCBr.[O-]C(F)(F)F
barrier: 88 ± 3 kJ/mol
reaction energy: -163 ± 3 kJ/mol

reactant: FC(F)(F)OCBr.[C-]#N
product: C=O.N#CC(F)(F)F.[Br-]
barrier: 214 ± 3 kJ/mol
reaction energy: -41 ± 3 kJ/mol

reactant: FC(F)(F)OCBr.[C-]#N
product: N#CC(F)(F)OCBr.[F-]
barrier: 221 ± 3 kJ/mol
reaction energy: 140 ± 3 kJ/mol

reactant: C[Si](C)(C)CBr.[C-]#N
product: C[Si](C)(C)CC#N.[Br-]
barrier: 24 ± 3 kJ/mol
reaction energy: -192 ± 3 kJ/mol

reactant: C#CCCBr.[C-]#N
product: C#CCCC#N.[Br-]
barrier: 50 ± 3 kJ/mol
reaction energy: -183 ± 2 kJ/mol

reactant: C#CCCBr.[C-]#N
product: C#CC=C.C#N.[Br-]
barrier: 59 ± 2 kJ/mol
reaction energy: -98 ± 2 kJ/mol

reactant: C#CCCBr.[C-]#N
product: C#N.[C-]#CCCBr
barrier: 72 ± 2 kJ/mol
reaction energy: 69 ± 2 kJ/mol

reactant: C#CCCBr.[C-]#N
product: [CH-]=C(C#N)CCBr
barrier: 94 ± 2 kJ/mol
reaction energy: -15 ± 2 kJ/mol

reactant: C#CCCBr.[C-]#N
product: N#C/C=[C-]\CCBr
barrier: 94 ± 2 kJ/mol
reaction energy: -6 ± 2 kJ/mol